Calculated reactions, lowest barriers found (electronic energies, gas phase; relative to separate molecules; products apart, ions in contact; closed-shell steps only; from a machine-learned potential)

Reactions of C=C(/N=N/C)C(N)=O

| product | barrier (kcal/mol) | reaction energy (kcal/mol) | kind |
|---|---|---|---|
| C=C=NNC.N=C=O | 52.0 ± 0.6 | +29.2 ± 0.6 | loss of isocyanic acid |
| C=N/N=C(\C)C(N)=O | 59.0 ± 2.1 | -9.7 ± 0.6 | [1,5] hydrogen shift |
| C=NNC(=C)C(N)=O | 66.0 ± 0.6 | -2.6 ± 0.6 | [1,3] hydrogen shift |
| C=C/N=N/C.N=C=O | 85.2 ± 0.6 | +17.0 ± 0.6 | loss of isocyanic acid |

* * *

Reactions of C=C(C)OBC.NC(N)NC=S

| product | barrier (kcal/mol) | reaction energy (kcal/mol) | kind |
|---|---|---|---|
| C=C(C)O[BH-](C)N(C=S)C(N)[NH3+] | 35.5 ± 0.9 | -7.3 ± 0.8 | addition |
| CBOC(C)(C)NC(N)NC=S | 62.6 ± 0.8 | -18.6 ± 0.8 | addition |
| CBOC(C)CN(C=S)C(N)N | 72.6 ± 0.8 | -19.8 ± 0.8 | addition |

* * *

Reactions of CCCCC/C=C(/C)N

| product | barrier (kcal/mol) | reaction energy (kcal/mol) | kind |
|---|---|---|---|
| C=CC(C)=N.CCCC | 71.3 ± 0.6 | +18.9 ± 0.6 |  |
| C=C.CCC/C=C(/C)N | 97.6 ± 2.1 | +25.6 ± 0.6 | loss of ethylene |
| CC1(N)CCCCCC1 | 98.6 ± 2.1 | -10.0 ± 0.6 |  |

* * *

Reactions of CCO/C(Br)=C(\C)OCBr

| product | barrier (kcal/mol) | reaction energy (kcal/mol) | kind |
|---|---|---|---|
| C=C.CC(OCBr)C(=O)Br | 43.8 ± 0.7 | -1.3 ± 0.7 | loss of ethylene |
| C=C=C(Br)OCC.OCBr | 85.6 ± 0.7 | +32.2 ± 0.7 |  |

* * *

Reactions of C/C(O)=[O+]/Cc1cccs1

| product | barrier (kcal/mol) | reaction energy (kcal/mol) | kind |
|---|---|---|---|
| CC(=O)OCC1C=CC=[S+]1 | 13.9 ± 0.7 | +5.8 ± 0.7 | [1,5] hydrogen shift |

* * *

Reactions of C=C(C)SC(=C)PO

| product | barrier (kcal/mol) | reaction energy (kcal/mol) | kind |
|---|---|---|---|
| C=C([P-]O)[S+]=C(C)C | 33.7 ± 2.1 | +33.2 ± 2.1 | [1,5] hydrogen shift |
| C=C1POC(C)(C)S1 | 39.8 ± 0.6 | -14.4 ± 0.6 |  |
| C=C(C)S/C(C)=P\O | 46.8 ± 0.6 | -5.2 ± 0.6 | [1,3] hydrogen shift |
| C#CPO.CC(C)=S | 58.0 ± 0.6 | +32.1 ± 0.6 |  |
| C#CC.CC(=S)PO | 61.3 ± 0.6 | +32.9 ± 0.6 |  |
| C=C1POCC(C)S1 | 66.6 ± 0.6 | -9.8 ± 0.6 |  |

* * *

Reactions of Cc1cc(C)n(CO)c1

| product | barrier (kcal/mol) | reaction energy (kcal/mol) | kind |
|---|---|---|---|
| C=O.CC1=CN=C(C)C1 | 56.9 ± 0.6 | +31.1 ± 0.6 | loss of formaldehyde |
| CC1=CC(C)=NC1CO | 58.1 ± 0.6 | +5.8 ± 0.6 | [1,5] shift of a group |
| C=O.Cc1c[nH]c(C)c1 | 58.9 ± 0.6 | +18.6 ± 0.6 | loss of formaldehyde |
| C=O.CC1=CC(C)C=N1 | 59.4 ± 0.6 | +34.4 ± 0.6 | loss of formaldehyde |

* * *

Reactions of N=CN(O)C1CNC=C1C=O

| product | barrier (kcal/mol) | reaction energy (kcal/mol) | kind |
|---|---|---|---|
| N=C/N=C1\CNC=C1C=O.O | 74.6 ± 0.8 | -24.8 ± 0.8 | loss of water |
| C/C(=C(\C=N)C=O)N(O)C=N | 83.6 ± 0.8 | +14.8 ± 0.8 |  |
| C=C(C(C=N)C=O)N(O)C=N | 86.7 ± 0.8 | +22.8 ± 0.8 |  |
| N=CN[O-].O=CC1=CC[NH+]=C1 | 104.3 ± 1.0 | +51.7 ± 2.2 |  |
| C=N.O=CC1=CNCC1N=O | 127.0 ± 0.8 | +41.4 ± 0.8 |  |